Lowest calculated barriers found (gas phase, electronic energies; relative to separate molecules; products apart, ions in contact; closed-shell steps only; from a machine-learned potential)

CN1[C@H](F)CC[C@H]1Br
→ Br.CN1C=CCC1F: ΔE = 24.4 ± 0.6 kcal/mol; barrier 25.6 ± 0.6 kcal/mol
→ CN1C=CCC1Br.F: ΔE = 18.2 ± 0.6 kcal/mol; barrier 43.1 ± 0.6 kcal/mol
→ CN1C[C@H](Br)C[C@H]1F: ΔE = 6.5 ± 0.6 kcal/mol; barrier 62.3 ± 0.6 kcal/mol
→ CBr.FC1CCC=N1: ΔE = 21.5 ± 0.6 kcal/mol; barrier 76.4 ± 0.7 kcal/mol
→ C[NH+]1C=CCC1F.[Br-]: ΔE = 34.1 ± 0.6 kcal/mol; barrier 79.6 ± 0.6 kcal/mol

C=C(/C=C\O)P(C)C
→ C/C(=C\C=O)P(C)C: ΔE = -6.1 ± 0.6 kcal/mol; barrier 25.3 ± 0.6 kcal/mol

C=CC(N)C(=C)OC
→ CO[C@]12CC[C@H]1[C@H]2N: ΔE = 14.5 ± 0.6 kcal/mol; barrier 58.1 ± 0.6 kcal/mol
→ C=C(OC)C1(N)CC1: ΔE = 2.8 ± 0.6 kcal/mol; barrier 63.9 ± 0.6 kcal/mol
→ C#C.CO/C(C)=C\N: ΔE = 37.2 ± 0.6 kcal/mol; barrier 69.2 ± 0.6 kcal/mol
→ C=C[C@]1(N)C[C@H]1OC: ΔE = 10.6 ± 0.6 kcal/mol; barrier 69.5 ± 0.6 kcal/mol
→ C=C[C@H]1N[C@]1(C)OC: ΔE = 9.3 ± 0.6 kcal/mol; barrier 69.9 ± 0.6 kcal/mol
→ C=C=C(N)C=C.CO: ΔE = 27.3 ± 0.6 kcal/mol; barrier 80.1 ± 0.6 kcal/mol
→ C=C1OC[C@H](C)[C@@H]1N: ΔE = -21.7 ± 0.6 kcal/mol; barrier 91.7 ± 0.6 kcal/mol
→ C=C.C=C(C=N)OC: ΔE = 20.2 ± 0.6 kcal/mol; barrier 104.0 ± 0.6 kcal/mol

C/C(C#CC(=N)O)=C/O
→ CC(=C=CC(=N)O)C=O: ΔE = -5.2 ± 0.6 kcal/mol; barrier 38.4 ± 0.7 kcal/mol
→ CC1=C=C=C(O)NC1O: ΔE = 42.9 ± 0.6 kcal/mol; barrier 66.9 ± 0.6 kcal/mol
→ C#C/C(C)=C\O.N#CO: ΔE = 30.1 ± 0.6 kcal/mol; barrier 111.2 ± 0.6 kcal/mol

C/C=C1\[SiH2][C@]2(C)N[C@H]1C(=S)O2
→ C=C[C@]12[SiH2][C@]3(C)N[C@H]1[C@@]2(S)O3: ΔE = 24.8 ± 0.8 kcal/mol; barrier 47.4 ± 0.8 kcal/mol
→ C/C=C1\[SiH2][C@@]2(C)O[C@@]3(S)[C@@H]1N23: ΔE = 39.0 ± 0.8 kcal/mol; barrier 79.4 ± 0.8 kcal/mol

C=C1C[C@H](C)[C@@H](C(=O)Cl)[C@@H]1C
→ C=C1C[C@H](C)C(=C=O)[C@@H]1C.Cl: ΔE = 30.9 ± 0.8 kcal/mol; barrier 43.8 ± 0.8 kcal/mol
→ C=CC(=C)CC(C)/C=C(/O)Cl: ΔE = 37.2 ± 0.8 kcal/mol; barrier 62.8 ± 0.8 kcal/mol

O=N/C(Cl)=N\C([SiH3])=S
→ [SiH3]C12ON=C(Cl)N1S2: ΔE = -9.4 ± 0.6 kcal/mol; barrier 17.7 ± 2.1 kcal/mol
→ [SiH3]C1=NC(Cl)=NOS1: ΔE = -13.6 ± 0.6 kcal/mol; barrier 18.7 ± 2.1 kcal/mol
→ O=NC1(Cl)N=C([SiH3])S1: ΔE = 3.4 ± 0.6 kcal/mol; barrier 21.1 ± 0.6 kcal/mol
→ O=NC(Cl)/N=C1\[SiH2]S1: ΔE = -13.2 ± 0.6 kcal/mol; barrier 31.2 ± 0.6 kcal/mol

CC#C[C@H](CCN)[C@@H](N)O
→ CC#CC(C=O)CCN.N: ΔE = 12.2 ± 0.7 kcal/mol; barrier 40.7 ± 0.7 kcal/mol
→ CC#CC(C=N)CCN.O: ΔE = 14.7 ± 0.7 kcal/mol; barrier 59.6 ± 0.7 kcal/mol

CC(=N)C(=S)S.CSCC(C)=O
→ CSCC(C)(O)SC(=S)C(C)=N: ΔE = -10.3 ± 0.8 kcal/mol; barrier 10.5 ± 0.8 kcal/mol
→ CSCC(C)(O)/N=C(/C)C(=S)S: ΔE = -3.8 ± 0.8 kcal/mol; barrier 37.9 ± 0.8 kcal/mol

C=CC(Cl)CN.N=N[SiH2]C=O
→ C[C@H](C(=O)[SiH2]N=N)[C@@H](Cl)CN: ΔE = -30.1 ± 0.8 kcal/mol; barrier 38.8 ± 0.8 kcal/mol
→ C=C[C@H](Cl)CN[Si@H](CO)N=N: ΔE = -40.7 ± 0.8 kcal/mol; barrier 41.7 ± 0.8 kcal/mol
→ C[C@H](O/C=[SiH]\N=N)[C@@H](Cl)CN: ΔE = 2.5 ± 0.8 kcal/mol; barrier 45.3 ± 0.8 kcal/mol

CCC(C)(CC)/C(C)=C(/C)F
→ C=C=C(C)C(C)(CC)CC.F: ΔE = 21.9 ± 0.8 kcal/mol; barrier 71.3 ± 0.8 kcal/mol
→ C=C(CC)/C(C)=C(/C)F.CC: ΔE = 17.5 ± 0.8 kcal/mol; barrier 78.2 ± 2.2 kcal/mol
→ CC[C@]1(C)C(C)=C(C)[C@@H]1C.F: ΔE = 11.0 ± 0.8 kcal/mol; barrier 87.8 ± 0.8 kcal/mol

NSC1CCOC1=O
→ NC(=O)OCCC=S: ΔE = -2.5 ± 0.6 kcal/mol; barrier 56.0 ± 0.6 kcal/mol
→ N=S.OC1=CCCO1: ΔE = 65.2 ± 2.1 kcal/mol; barrier 60.4 ± 2.1 kcal/mol
→ NSC1=C(O)OCC1: ΔE = 20.7 ± 0.6 kcal/mol; barrier 78.5 ± 0.6 kcal/mol
→ NSC(=C=O)CCO: ΔE = 30.9 ± 0.6 kcal/mol; barrier 80.7 ± 0.6 kcal/mol
→ NSC(C=O)CC=O: ΔE = 22.9 ± 0.6 kcal/mol; barrier 84.5 ± 0.6 kcal/mol
→ C=CC(SN)C(=O)O: ΔE = 10.9 ± 0.6 kcal/mol; barrier 94.0 ± 0.6 kcal/mol